Reactions found by calculation (electronic energies, gas phase; reactants and products apart; closed-shell steps only; ±2 kJ/mol)

ClCC[NH2:1].[SiH4:2]>>ClCC[NH:1][SiH3:2].[H:3][H:4]
broken N1-H3, Si2-H4; formed N1-Si2, H3-H4
Ea = 175 kJ/mol; ΔE = -27 kJ/mol

NC[CH2:1][Cl:2].[SiH4:3]>>NC[CH3:1].[Cl:2][SiH3:3]
broken C1-Cl2, Si3-H4; formed C1-H4, Cl2-Si3
Ea = 290 kJ/mol; ΔE = -147 kJ/mol

NC[CH2:1]Cl.[SiH4:2]>>NC[CH:1](Cl)[SiH3:2].[H:3][H:4]
broken C1-H3, Si2-H4; formed C1-Si2, H3-H4
Ea = 335 kJ/mol; ΔE = 32 kJ/mol


NC[c:1]1cc[cH:2]s1.[SiH4:3]>>NC[C:1]1([SiH3:3])C=C[CH2:2]S1
broken Si3-H4; formed C1-Si3, C2-H4
Ea = 182 kJ/mol; ΔE = -42 kJ/mol

NC[c:1]1cc[cH:2]s1.[SiH4:3]>>NC[C@H:1]1C=C[C@H:2]([SiH3:3])S1
broken Si3-H4; formed C1-H4, C2-Si3
Ea = 185 kJ/mol; ΔE = -41 kJ/mol

NCc1c[cH:1][cH:2]s1.[SiH4:3]>>NCC1=C[CH2:1][CH:2]([SiH3:3])S1
broken Si3-H4; formed C1-H4, C2-Si3
Ea = 252 kJ/mol; ΔE = -43 kJ/mol

NCc1scc[cH:1]1.[SiH4:2]>>NCc1scc[c:1]1[SiH3:2].[H:3][H:4]
broken C1-H3, Si2-H4; formed C1-Si2, H3-H4
Ea = 309 kJ/mol; ΔE = 9 kJ/mol

NC[c:1]1scc[cH:2]1.[SiH4:3]>>NC[C:1]1([SiH3:3])SC=C[CH2:2]1
broken Si3-H4; formed C1-Si3, C2-H4
Ea = 315 kJ/mol; ΔE = -42 kJ/mol

N[CH2:1]c1cccs1.[SiH4:2]>>N[CH:1](c1cccs1)[SiH3:2].[H:3][H:4]
broken C1-H3, Si2-H4; formed C1-Si2, H3-H4
Ea = 324 kJ/mol; ΔE = 32 kJ/mol


C[N:3](C)[CH3:2].OCC[NH2:1]>>C[NH:3]C.OCC[NH:1][CH3:2]
broken N1-H4, C2-N3; formed N1-C2, H4-N3
Ea = 395 kJ/mol; ΔE = 14 kJ/mol